Calculated relative energies of isomers, kcal/mol (electronic energies, gas phase; best shapes found; machine-learned potential, ±0.6 kcal/mol)

CC(=O)CN(C)C(=S)CN  0
C/C(O)=C/N(C)C(=S)CN  8
CC1=CN(C)C(S)(CN)O1  17
CC(=O)[C@H]1S[C@H](CN)N1C  19
CC1=CN(C)C(CN)SO1  25

C=C=C(CO)CC(N)=O  0
C#CC(C)(CO)C(N)=O  1
C#C[C@]1(CO)C[C@]1(N)O  36
C#C[C@]1(CO)C[C@]1([NH3+])[O-]  67

C[C@H]1CC(=O)C[Si@@H]1C  0
C[C@H]1C=C(O)C[Si@@H]1C  8
CC(C=C=O)[SiH](C)C  18
C=C(O)/C=C(/C)[SiH2]C  30

C=C(O)CC(=C)Cl  0
CCC1(Cl)CC1=O  15
O[C@]12CC[C@@]1(Cl)C2  17
O[C@@]12C[C@@]1(CCl)C2  32

CC(=O)/C=C\Br  0
BrC1C=CCO1  1
O=C/C=C\CBr  3
O=CC/C=C\Br  4
C=C(Br)C1CO1  26
Br/C=C\C1CO1  27
OCC=C=CBr  29
C=[O+][CH-]/C=C\Br  63

CC1ON(C)C(=O)C1=S  0
CN1OCCC(=S)C1=O  4
C=CC(=S)C(=O)N(C)O  10

CC(O)/C=C/CO  0
C[C@H]1O[C@@H]1CCO  8
C[C@H]1O[C@H]1CCO  9

N=C(O)/C=C/C(N)CBr  0
NC(O)=C=CC(N)CBr  26
NC(C=C=C([NH3+])[O-])CBr  46

CC[C@]1(Cl)CC[C@@H](O)C1  0
CCC(Cl)(CC)CC=O  8
CCC(Cl)(/C=C/O)CC  17
CC[C@]1(Cl)C[C@@H](O)[C@H]1C  18
CCC(Cl)(CC)C1CO1  30

CC1(Cl)CSC1=S  0
CC1(C(=S)Cl)CS1  9
C=C(C)SC(=S)Cl  10
C[C@]12CS[C@@]1(Cl)S2  16
CC1=CSC1(S)Cl  18
C=C1CSC1(S)Cl  19